Calculated reactions and barriers (electronic energies, gas phase; products apart; ±3 kJ/mol)

reactant: CNC(N)(C[OH:1])N=[C:2]=[O:3]
product: CNC1(N)C[O:1][C:2]([OH:3])=N1
bonds: broken O1–H4; formed O1–C2, O3–H4
reaction energy: 2 kJ/mol
barrier: 228 kJ/mol

reactant: C[NH:1][C:2](CO)([NH2:3])[N:4]=C=O
product: C[NH:1][C:2](CO)=[NH:3].O=C=[NH:4]
bonds: broken N1–H5, C2–N4, N3–H6; formed N1–H6, N4–H5
reaction energy: 32 kJ/mol
barrier: 233 kJ/mol

reactant: CN[C:1](N)(N=[C:3]=O)[CH2:2]O
product: CN/[C:1](N)=N\[C:3](=O)[CH2:2]O
bonds: broken C1–C2; formed C2–C3
reaction energy: -24 kJ/mol
barrier: 275 kJ/mol

reactant: CN[C:1](N)(N=[C:4]=O)[CH2:2][OH:3]
product: CN/[C:1](N)=N\[CH:4]=O.[CH2:2]=[O:3]
bonds: broken C1–C2, O3–H5; formed C4–H5
reaction energy: 47 kJ/mol
barrier: 289 kJ/mol